Calculated reactions (electronic energies, gas phase; relative to separate molecules; ±0.8 kcal/mol)

Reactions of C=C(C)[Si](C)(C)C.c1ccoc1
→ C[C@]1([Si](C)(C)C)C[C@H]2C=C[C@@H]1O2: barrier 24 kcal/mol
→ CC(C)(c1ccoc1)[Si](C)(C)C: barrier 90 kcal/mol
→ CC(Cc1ccco1)[Si](C)(C)C: barrier 91 kcal/mol